Easiest reactions found, calculated (gas phase, no zero-point energy; reactants and products apart; closed-shell steps only; from a machine-learned potential)

Start: CC(C)=NS.N=C=C1COC1

| product | barrier (kcal/mol) | reaction energy (kcal/mol) |
|---|---|---|
| CC(C)(NS)C1(C#N)COC1 | 12.1 ± 0.8 | -43.2 ± 0.8 |
| CC(C)(N=S)C(=N)C1COC1 | 27.9 ± 0.8 | -15.3 ± 2.1 |
| C=C(C)N(S)C(N)=C1COC1 | 29.9 ± 0.8 | -19.3 ± 0.8 |
| C=C(C)N(S)C1(C=N)COC1 | 45.0 ± 0.8 | -22.2 ± 0.8 |

* * *

Start: C/N=C\C=C=CSCCl

| product | barrier (kcal/mol) | reaction energy (kcal/mol) |
|---|---|---|
| C=N/C=C\C=C/SCCl | 25.5 ± 0.6 | -17.3 ± 0.6 |
| C=NC1C=C1CSCCl | 59.1 ± 0.7 | 18.1 ± 0.6 |

* * *

Start: C/C=C(\[C@@H](C)O)[C@@H](C)F

| product | barrier (kcal/mol) | reaction energy (kcal/mol) |
|---|---|---|
| C=C/C(=C/C)C(C)F.O | 60.1 ± 0.6 | 12.2 ± 0.6 |
| CC[C@]1([C@@H](C)F)O[C@@H]1C | 74.5 ± 0.6 | 7.7 ± 0.6 |
| CC[C@@]1([C@@H](C)F)O[C@@H]1C | 74.6 ± 0.6 | 8.0 ± 0.6 |
| C.C=C/C(=C/O)C(C)F | 77.8 ± 0.6 | 17.8 ± 0.6 |
| C.C=C/C(=C\O)C(C)F | 83.3 ± 0.6 | 17.0 ± 0.6 |
| C.C/C=C(\C=O)C(C)F | 90.8 ± 0.7 | 7.6 ± 0.6 |